Computed reactions, easiest found (electronic energies, gas phase; products apart; closed-shell steps only; machine-learned potential)

# CC(C=N)(CCN)NO
* C[C@@]1(NO)CCN[C@H]1N, energy change -7.4 ± 0.6 kcal/mol   activation energy 50.2 ± 0.7 kcal/mol
* C[C@@]1(CCN)NO[C@H]1N, energy change 8.7 ± 0.6 kcal/mol   activation energy 57.3 ± 2.1 kcal/mol
* C=CC(C)(C=N)NO.N, energy change 19.0 ± 0.6 kcal/mol   activation energy 73.2 ± 0.6 kcal/mol
* C/C(C=N)=C/CN.NO, energy change 22.5 ± 0.6 kcal/mol   activation energy 77.7 ± 0.6 kcal/mol

# C=C(C#N)CO/C=C\C#N
* C=C(C#N)CC(C#N)C=O, energy change -13.4 ± 0.7 kcal/mol   activation energy 34.4 ± 0.7 kcal/mol
* N#CCC1C=C(C#N)CO1, energy change -16.6 ± 0.7 kcal/mol   activation energy 87.6 ± 0.7 kcal/mol

# C=C(CO/C=C/O)P(C)C
* C=C(CC(O)C=O)P(C)C, energy change -23.0 ± 0.7 kcal/mol   activation energy 33.0 ± 0.7 kcal/mol
* C=C1COCC(O)CP1C, energy change -21.1 ± 0.7 kcal/mol   activation energy 99.4 ± 0.7 kcal/mol